Calculated barriers for different R in [R]CS(=O)(=O)Cl with hydroxylamine (addition) (gas phase, no zero-point energy; relative to separate molecules; closed-shell steps only; lowest routes found; ±0.7 kcal/mol)

R = amino: NCS(=O)(=O)Cl.NO → NCS(=O)(O)(Cl)ON

R,barrier / kcal/mol,reaction energy / kcal/mol
phenoxy,38.3,26.1
amino,38.6,29.6
acetoxy,39.3,29.1
formyl,41.3,29.0
bromo,41.7,30.4
ethynyl,42.9,29.4
fluoromethyl,44.4,31.0
2-oxopropyl,47.4,33.2
dihydroxyboryl,47.4,37.4
isopropenyl,48.8,31.8